[4+2] cycloaddition, calculated (gas phase, no zero-point energy; relative to separate molecules; closed-shell steps only)

reaction energy in eV
- C1=CCC=C1.FC(F)C1=CCC1 → FC(F)[C@@]12CC[C@@H]1[C@@H]1C=C[C@H]2C1: -1.45 ± 0.04
- C1=C(c2ccccc2)CC1.C1=CCC=C1 → C1=C[C@H]2C[C@@H]1[C@@]1(c3ccccc3)CC[C@@H]21: -1.14 ± 0.03
- O=C(O)C1=CCC1.c1c[nH]cn1 → O=C(O)[C@@]12CC[C@@H]1[C@@H]1N=C[C@H]2N1: -0.30 ± 0.04
- C1=CCC1.C1=CCC=C1 → C1=C[C@H]2C[C@@H]1[C@@H]1CC[C@@H]12: -1.46 ± 0.02
- C=CC=C.NC(=O)C1=CCC1 → NC(=O)[C@@]12CC=CC[C@@H]1CC2: -1.99 ± 0.03
- C1=C(Oc2ccccc2)CC1.C1=CCC=C1 → C1=C[C@H]2C[C@@H]1[C@@H]1CC[C@]21Oc1ccccc1: -1.41 ± 0.03
- C1=CCC=C1.C=CC1=CCC1 → C1=C[C@@H]2CC=C3CC[C@H]3[C@@H]2C1: -1.55 ± 0.02
- C=CC(C)(N)Cl.O=C=C(S)C=O → C[C@@](N)(Cl)[C@@H]1COC=C(S)C1=O: -1.50 ± 0.04
- NC1=CCC1.c1ccoc1 → N[C@@]12CC[C@@H]1[C@H]1C=C[C@@H]2O1: -0.65 ± 0.03
- C#CC1=CCC1.C1=CCC=C1 → C1=C[C@@H]2CC=C[C@@H]2[C@H]2CCC=12: -0.58 ± 0.02
- C=C(C)C1=CCC1.C=CO → CC1=C2CC[C@@H]2[C@@H](O)CC1: -1.77 ± 0.02
- CC1=CCC1.c1ccncc1 → C[C@@]12CC[C@@H]1[C@H]1C=C[C@@H]2C=N1: -0.41 ± 0.03
- OCC1=CCC1.c1ccncc1 → OC[C@@]12CC[C@@H]1[C@H]1C=C[C@@H]2C=N1: -0.46 ± 0.04
- CSC1=CCC1.c1ccncc1 → CS[C@@]12CC[C@@H]1[C@H]1C=C[C@@H]2C=N1: -0.32 ± 0.04
- C1=CCC=C1.Clc1ccc(C2=CCC2)cc1 → ClC1=C[C@@H]2[C@H]3C=C[C@H](C3)[C@]2(C2=CCC2)C=C1: 0.33 ± 0.05
- Oc1ccccc1.[SiH3]C1=CCC1 → O[C@]12C=C[C@H](C=C1)[C@@]1([SiH3])CC[C@@H]21: 0.03 ± 0.04
- C1=C(c2ccco2)CC1.Oc1ccccc1 → OC1=C[C@@H]2C=C[C@H]1[C@]1(c3ccco3)CC[C@H]21: -0.04 ± 0.03
- FC1=CCC1.Oc1ccccc1 → O[C@]12C=C[C@H](C=C1)[C@@]1(F)CC[C@@H]21: -0.18 ± 0.04
- C=CC1=CCC1.O=CO → O[C@@H]1CC=C2CC[C@H]2O1: -0.40 ± 0.02
- CC=C=C=CC.N=C=CC1C=C1 → C[C@@H]1C#C[C@H](C)C(=N)[C@@H]1C1C=C1: -0.94 ± 0.04
- [SiH3]C1=CCC1.c1ccncc1 → [SiH3][C@@]12CC[C@@H]1C1C=CN2C=C1: 0.54 ± 0.04
- CS(=O)(=O)C1=CCC1.O=COO → CS1(=O)=C2CCC2OC(OO)O1: 1.44 ± 0.04
- N#CC1=CCC1.c1ccncc1 → C1=N[C@@H]2C=NC=C[C@@H]2[C@H]2CCC=12: 2.19 ± 0.04